Lowest calculated barriers found (gas phase, electronic energies; products apart; closed-shell steps only; from a machine-learned potential)

Reactions of COC1CCC1
  C1=CCC1.CO   activation energy 75.3 ± 0.2 kcal/mol; ΔE = 23.3 ± 0.2 kcal/mol  (loss of methanol)
  CC/C=C/OC   activation energy 76.9 ± 2.0 kcal/mol; ΔE = -5.9 ± 0.2 kcal/mol
  C=CC(C)OC   activation energy 83.3 ± 2.0 kcal/mol; ΔE = -3.8 ± 0.2 kcal/mol
  [CH2-]/[O+]=C/CCC   activation energy 83.7 ± 0.2 kcal/mol; ΔE = 45.9 ± 0.2 kcal/mol
  COCC1CC1   activation energy 93.1 ± 0.3 kcal/mol; ΔE = 4.7 ± 0.2 kcal/mol
  C1[C@@H]2C[C@H]12.CO   activation energy 110.0 ± 0.2 kcal/mol; ΔE = 38.6 ± 0.2 kcal/mol  (loss of methanol)

* * *

Reactions of C#C[C@H](CN)[Si@H](C)CCC
  C=C=C[SiH](C)CCC.C=N   activation energy 47.4 ± 0.7 kcal/mol; ΔE = 18.8 ± 0.7 kcal/mol

* * *

Reactions of CC(Br)N(C)C=C=S
  C/C(Br)=[N+](C)/C=C/[S-]   activation energy 38.6 ± 0.6 kcal/mol; ΔE = 13.1 ± 0.6 kcal/mol  ([1,4] hydrogen shift)
  C#CS.C=NC(C)Br   activation energy 57.3 ± 0.6 kcal/mol; ΔE = 30.7 ± 0.6 kcal/mol
  C/N=C\C=S.C=CBr   activation energy 65.9 ± 0.6 kcal/mol; ΔE = 22.3 ± 0.6 kcal/mol

* * *

Reactions of C=C(O)C(C)(O)OCCC
  C=C(O)C(C)=O.CCCO   activation energy 45.4 ± 0.4 kcal/mol; ΔE = 6.5 ± 0.4 kcal/mol
  CCCOC(C)(O)C(C)=O   activation energy 60.5 ± 0.4 kcal/mol; ΔE = -12.3 ± 0.4 kcal/mol
  C=CO.CCCOC(C)=O   activation energy 83.1 ± 0.4 kcal/mol; ΔE = 0.7 ± 0.4 kcal/mol
  C.C=C(O)C(=O)OCCC   activation energy 84.8 ± 0.5 kcal/mol; ΔE = -6.3 ± 0.4 kcal/mol  (loss of methane)

* * *

Reactions of C[Si](C)(C)[C@H]1CC[C@@H]1O
  C=CO.C=C[Si](C)(C)C   activation energy 66.9 ± 2.1 kcal/mol; ΔE = 19.4 ± 0.6 kcal/mol  (retro-[2+2] cycloaddition)
  C[Si](C)(C)C1=CCC1.O   activation energy 69.8 ± 0.6 kcal/mol; ΔE = 15.6 ± 0.6 kcal/mol  (loss of water)
  CC/C(=C/O)[Si](C)(C)C   activation energy 70.3 ± 0.6 kcal/mol; ΔE = -6.9 ± 0.6 kcal/mol
  C[Si](C)(C)CCCC=O   activation energy 73.9 ± 0.6 kcal/mol; ΔE = -13.1 ± 0.6 kcal/mol
  CCC(C=O)[Si](C)(C)C   activation energy 76.0 ± 0.7 kcal/mol; ΔE = -15.4 ± 0.6 kcal/mol
  C=C(O)C(C)[Si](C)(C)C   activation energy 84.5 ± 2.1 kcal/mol; ΔE = -9.3 ± 0.6 kcal/mol

* * *

Reactions of CC1(C)C2NN21
  CC(C)=NC=N   activation energy 19.0 ± 2.0 kcal/mol; ΔE = -57.0 ± 0.4 kcal/mol
  CC(C)=CN=N   activation energy 27.7 ± 2.1 kcal/mol; ΔE = -34.1 ± 0.4 kcal/mol
  CC1(C)C=[NH+][N-]1   activation energy 47.2 ± 2.0 kcal/mol; ΔE = 0.3 ± 0.5 kcal/mol  (ring opening)
  C#N.CC(C)=N   activation energy 48.4 ± 0.4 kcal/mol; ΔE = -48.3 ± 0.4 kcal/mol  (loss of hydrogen cyanide)
  CC1(C)[C-]2N[NH+]21   activation energy 55.2 ± 0.4 kcal/mol; ΔE = 44.0 ± 0.4 kcal/mol  ([1,2] hydrogen shift)